Loss of hydrogen fluoride, calculated (gas phase, electronic energies; products apart; closed-shell steps only)

(barrier, reaction energy; kcal/mol)
CC(O)(F)C(F)=C=C1CCO1 | CC(=O)C(F)=C=C1CCO1.F | 49.0 ± 0.8 | 8.4 ± 0.8
CNC(=N)F | CNC#N.F | 52.1 ± 0.4 | 16.0 ± 0.3
COC1=CCC1F | COC1=CC=C1.F | 83.8 ± 0.5 | 48.5 ± 0.5
CC[C@](N)(F)[C@@H](N)PC | CC/C(N)=C(/N)PC.F | 34.0 ± 0.6 | 11.4 ± 0.6
C=C(F)[C@H](C)[C@@]1(O)CS1 | C=C=C(C)C1(O)CS1.F | 76.6 ± 0.6 | 27.1 ± 0.6
CC[C@H](C)[Si@H](N)F | CCC(C)[SiH]=N.F | 82.7 ± 0.5 | 88.9 ± 0.5
C[C@]1(F)C[C@]1(C)F | C=C1CC1(C)F.F | 69.8 ± 0.5 | 26.0 ± 0.5
C=C(F)C(C)(F)OC(=S)Cl | C=C(F)C(=C)OC(=S)Cl.F | 69.5 ± 0.7 | 14.8 ± 0.7